Calculated barriers for different R in [R]N1C(=O)CC(=O)NC1=O (electronic energies, gas phase; closed-shell steps only; lowest routes found; machine-learned potential, ±0.04 eV)

R = cyclobutyl: O=C1CC(=O)N(C2CCC2)C(=O)N1 → O=C=CC(=O)N/C(O)=N/C1CCC1

| R | barrier (eV) | reaction energy (eV) |
|---|---|---|
| hydroxy | 3.55 | +1.78 |
| amino | 3.63 | +1.94 |
| dimethylphosphino | 3.69 | +1.87 |
| cyclobutyl | 3.98 | +2.32 |
| 2-hydroxyethyl | 4.03 | +2.30 |
| ethyl | 4.10 | +2.43 |